Computed activation energies (gas phase, electronic energies; relative to separate molecules; closed-shell steps only)

Reactant: COC1(N)CC=NN1
Product: CO.N=C1CC=NN1
Barrier: 45.2 ± 0.6 kcal/mol

Reactant: COC1(N)CC=NN1
Product: CO.NC1=NN=CC1
Barrier: 47.7 ± 0.6 kcal/mol

Reactant: COC1(N)CC=NN1
Product: COC(=N)C/C=N\N
Barrier: 54.0 ± 0.6 kcal/mol

Reactant: COC1(N)CC=NN1
Product: COc1ccn[nH]1.N
Barrier: 60.8 ± 0.6 kcal/mol

Reactant: COC1(N)CC=NN1
Product: COC1(N)C=C[N-][NH2+]1
Barrier: 61.7 ± 0.6 kcal/mol

Reactant: COC1(N)CC=NN1
Product: COC1(N)C[C]NN1
Barrier: 76.9 ± 0.6 kcal/mol

Reactant: C=C=C1C=CN1.NC(=S)SCCl
Product: C=C1S[C@@](N)(SCCl)[C@H]2C=C1N2
Barrier: 30.6 ± 0.9 kcal/mol

Reactant: C=C=C1C=CN1.NC(=S)SCCl
Product: C#C[C@@]1([C@](N)(S)SCCl)C=CN1
Barrier: 42.5 ± 0.9 kcal/mol

Reactant: CC[C@@H]1C=N[C@@H](O)CC1
Product: CCC(C=N)CCC=O
Barrier: 43.3 ± 0.6 kcal/mol

Reactant: CC[C@@H]1C=N[C@@H](O)CC1
Product: C=C.OC1CCC=CN1
Barrier: 70.2 ± 0.6 kcal/mol

Reactant: CC[C@@H]1C=N[C@@H](O)CC1
Product: CCC1C=NC=CC1.O
Barrier: 75.1 ± 0.6 kcal/mol

Reactant: CC[C@@H]1C=N[C@@H](O)CC1
Product: CCC(/C=N\C=O)CC
Barrier: 90.0 ± 0.6 kcal/mol

Reactant: C=CC(C)[Si](C)(C)C(C)=O
Product: C=CC(C)[Si](C)(C)C.[C-]#[O+]
Barrier: 55.6 ± 0.7 kcal/mol

Reactant: C=CC(C)[Si](C)(C)C(C)=O
Product: C/C=C/C.C=[Si](C)C(C)=O
Barrier: 56.2 ± 0.7 kcal/mol

Reactant: C=CC(C)[Si](C)(C)C(C)=O
Product: C=C1OCCC(C)[Si]1(C)C
Barrier: 57.2 ± 0.7 kcal/mol

Reactant: C=CC(C)[Si](C)(C)C(C)=O
Product: C/C=C\C.C=[Si](C)C(C)=O
Barrier: 59.1 ± 0.7 kcal/mol

Reactant: C=CC(C)[Si](C)(C)C(C)=O
Product: C=CC=C.CC(O)=[Si](C)C
Barrier: 67.5 ± 0.7 kcal/mol

Reactant: C=CC(C)[Si](C)(C)C(C)=O
Product: CC1=CCOC(C)[Si]1(C)C
Barrier: 71.7 ± 0.7 kcal/mol

Reactant: CN[C@@H](N)[C@@](C)(OC)ON
Product: CN.COC(C)(C=N)ON
Barrier: 55.1 ± 0.7 kcal/mol

Reactant: C=C1[C@@H](C)[C@@H]1O.N=C1NC1S
Product: C[C@H]1[C@H](O)[C@@H]1CNC1=N[C@H]1S
Barrier: 28.9 ± 0.8 kcal/mol

Reactant: C=C(S)NCC.CC/C=C(\F)Cl
Product: CCNC(=S)C[C@@H](CC)[C@H](F)Cl
Barrier: 28.2 ± 0.8 kcal/mol

Reactant: CC(C)=CSNO
Product: CC(C)/C=[S+]\N[O-]
Barrier: 35.5 ± 0.5 kcal/mol

Reactant: CC(C)=CSNO
Product: CC(C)C=S.N=O
Barrier: 35.8 ± 0.5 kcal/mol

Reactant: CC(C)=CSNO
Product: CC1(C)CSNO1
Barrier: 59.7 ± 0.5 kcal/mol

Reactant: C=C(CS)C(C)C(C)(C)O
Product: C[C@@H](C(C)(C)O)[C@@]1(C)CS1
Barrier: 53.8 ± 0.7 kcal/mol

Reactant: C=C(CS)C(C)C(C)(C)O
Product: CC(C1CSC1)C(C)(C)O
Barrier: 63.6 ± 2.1 kcal/mol

Reactant: C=C(CS)C(C)C(C)(C)O
Product: C[C@@H]1C(C)(C)O[C@@]1(C)CS
Barrier: 67.0 ± 0.7 kcal/mol

Reactant: C=C(CS)C(C)C(C)(C)O
Product: C=C(CS)C(C)=C(C)C.O
Barrier: 71.7 ± 0.7 kcal/mol

Reactant: C=C(CS)C(C)C(C)(C)O
Product: C.C=C(CS)C(C)C(C)=O
Barrier: 88.1 ± 0.7 kcal/mol

Reactant: C=C(CS)C(C)C(C)(C)O
Product: C=C(CC)CS.CC(C)=O
Barrier: 90.1 ± 0.7 kcal/mol

Reactant: CN(CF)SN.OC/C=C/CS
Product: CN(CF)[C@@H](CS)[C@H](CO)SN
Barrier: 55.3 ± 0.8 kcal/mol

Reactant: CN(CF)SN.OC/C=C/CS
Product: CN(SN)[C@@H](F)[C@H](CS)CCO
Barrier: 91.0 ± 0.8 kcal/mol

Reactant: CN(CF)SN.OC/C=C/CS
Product: CN(SN)[C@@H](F)[C@H](CO)CCS
Barrier: 94.7 ± 0.8 kcal/mol